[R]Cc1ccccc1 ([1,5] hydrogen shift): computed barriers for 10 substituents R (gas phase, electronic energies; closed-shell steps only; lowest routes found; from a machine-learned potential, ±0.6 kcal/mol)

R = mercapto: SCc1ccccc1 → SC=C1C=CCC=C1

| R | barrier (kcal/mol) | reaction energy (kcal/mol) |
|---|---|---|
| ethyl | 97 | +27 |
| mercapto | 97 | +25 |
| amino | 92 | +22 |
| fluoromethyl | 101 | +29 |
| H | 99 | +28 |
| bromo | 98 | +28 |
| fluoro | 96 | +26 |
| chloromethyl | 98 | +28 |
| silyl | 99 | +27 |
| chloro | 97 | +26 |